Addition, calculated barrier and reaction energy (electronic energies, gas phase; relative to separate molecules; ±3 kJ/mol)

(barrier, reaction energy; kJ/mol)
CC#C/C=C\C#N.Cl>>C/C(Cl)=C\C=C/C#N  188  -129
Br.N#C/C=C\C(F)(F)F>>N#CCC(Br)C(F)(F)F  196  -88
COC/C=C/C#N.F>>COCC(F)CC#N  203  -55
C/C=C/C#N.C=COC>>C=CC(C#N)CCOC  171  -72
N#C/C=C\C(F)F.c1ccoc1>>N#C[C@H](C=C(F)F)[C@@H]1C=COC1  206  -8
C=CCNC.OC(O)=CC=S>>CNCCCC(C=S)C(=O)O  126  -114